Computed reactant, transition state and product (gas phase, no zero-point energy; machine-learned potential, ±0.7 kcal/mol)

C[C+](C)C.O=S(=O)(Cl)CF → CC(C)C[O+]=S(=O)(Cl)CF (addition)

Reactant (Å):
C 1.4 2.6 -2.1
S 0.3 1.8 -1.0
O -0.6 1.0 -1.7
O 1.2 1.1 -0.0
Cl -0.6 3.3 -0.1
F 0.7 3.3 -3.0
H 2.1 3.3 -1.5
H 2.0 1.8 -2.6
C -1.3 -1.8 -0.2
C -0.5 -1.4 0.9
C -1.0 -0.4 1.8
C 0.8 -1.9 1.1
H -1.1 -1.0 -0.9
H -2.4 -1.7 0.0
H -1.1 -2.8 -0.7
H -0.2 0.2 2.3
H -1.8 0.2 1.4
H -1.5 -1.0 2.6
H 1.4 -1.2 0.6
H 1.0 -2.9 0.6
H 1.2 -1.9 2.1

Transition state (Å), 20.4 kcal/mol above it:
C 0.9 3.0 -1.7
S -0.3 2.0 -0.8
O -1.2 1.3 -1.7
O 0.5 1.3 0.2
Cl -1.4 3.4 0.2
F 0.2 3.8 -2.5
H 1.5 3.6 -0.9
H 1.5 2.3 -2.2
C -1.1 -1.9 -0.3
C -0.2 -1.5 0.8
C -0.4 -0.2 1.4
C 1.2 -2.1 0.9
H -0.6 -1.6 -1.3
H -2.1 -1.5 -0.3
H -1.1 -3.0 -0.4
H 0.2 0.1 2.2
H -1.4 0.2 1.3
H -0.8 -1.8 1.8
H 1.7 -1.8 0.0
H 1.1 -3.2 0.9
H 1.7 -1.8 1.8

Product (Å), at 8.9 kcal/mol:
C 0.6 2.4 -1.8
S -0.7 1.9 -0.7
O -1.8 1.4 -1.3
O 0.1 0.9 0.2
Cl -1.1 3.5 0.4
F 0.1 3.4 -2.5
H 1.5 2.7 -1.2
H 0.9 1.5 -2.4
C -0.6 -1.9 -0.5
C -0.2 -1.4 0.9
C -0.6 -0.0 1.2
C 1.3 -1.5 1.1
H -0.1 -1.3 -1.3
H -1.7 -1.8 -0.6
H -0.3 -2.9 -0.6
H -0.3 0.4 2.2
H -1.7 0.1 1.0
H -0.7 -2.0 1.7
H 1.9 -1.0 0.4
H 1.6 -2.6 1.1
H 1.6 -1.2 2.1

Bond lengths, start to saddle to product (Å; atoms in order): C11–H18 1.10, 1.60, 2.05; O4–C11 3.26, 2.11, 1.54; C10–H18 2.02, 1.18, 1.10